Addition, calculated (gas phase, electronic energies; relative to separate molecules; closed-shell steps only)

(barrier, reaction energy; kJ/mol)
C=CCP.O/C=C1/CCN1 | C[C@@H](CP)[C@@]1(C=O)CCN1 | 98 ± 3 | -150 ± 3
CC(=N)Cl.Oc1ccccc1 | C[C@@](N)(Cl)[C@@H]1C=CC=CC1=O | 116 ± 3 | 1 ± 3
N#CCCC=N.Nc1ccccc1 | N#CCC[C@@H](N)[C@@H]1C=CC=CC1=N | 137 ± 4 | 36 ± 4
C=CCC=N.Cl | CC(Cl)CC=N | 151 ± 2 | -91 ± 2
CN.N=CCN | CNC(N)CN | 154 ± 2 | -72 ± 2
Br.N=CCc1ccc(N)cc1 | N=CCC1=CC=C(N)C(Br)C1 | 159 ± 3 | 37 ± 3
C=CCC=N.O=CO | C=CC/C=N\C(O)O | 163 ± 2 | 5 ± 2
C=CC(=C)OC.CC(=N)[SiH3] | C=C([SiH3])NCCC(=C)OC | 165 ± 3 | -68 ± 3
CNC.N=CCCN | CN(C)C(N)CCN | 165 ± 2 | -62 ± 2
Br.N=CCc1ccc(N)cc1 | N=CC[C@]1(Br)C=C[C@H](N)C=C1 | 169 ± 4 | 79 ± 3
BrCC1=CCC1.CSCCCP | CSCCCPC1(CBr)CCC1 | 170 ± 4 | -121 ± 4
Brc1ccncc1.C#CC=S | S=C=C=CC1CC(Br)=CC=N1 | 180 ± 3 | 3 ± 3
C=C(C)CC=N.NO | CC(C)(CC=N)ON | 181 ± 2 | -88 ± 2
N=CCC(F)(F)F.c1ccoc1 | FC(F)(F)/C=C/NC1CC=CO1 | 182 ± 4 | -22 ± 4
CC(=N)B(O)O.O=CO | CC(=N)B(O)OC(O)O | 193 ± 3 | 25 ± 3
CC(=N)C(C)C.N | CC(C)C(C)(N)N | 196 ± 2 | -44 ± 2
C=C/C=C/OC.CC=N | C=C=C[C@@H](OC)[C@H](C)N | 198 ± 3 | -11 ± 3
CC(=N)c1ccco1.S | C/C(NS)=C1/CC=CO1 | 208 ± 3 | 67 ± 3
CC(=N)S.c1c[nH]cn1 | C=C(S)NC1CN=CN1 | 212 ± 3 | 29 ± 3
CC(=N)c1cccs1.c1cc[nH]c1 | CC(=N)[C@@]1([C@@H]2C=CC=N2)C=CCS1 | 216 ± 4 | 61 ± 4
CC(=N)NC(C)=O.P | CC(=N)NC(C)(O)P | 219 ± 2 | -2 ± 2
C=[N+]=[N-].N=CCS | C=NN/N=C\CS | 238 ± 9 | -6 ± 2
CC(=N)c1cccs1.c1cc[nH]c1 | CC(=N)c1cc(C2C=CCN2)cs1 | 268 ± 4 | 19 ± 4
COCC=N.c1ccncc1 | N=CCOCC1C=CCC=N1 | 319 ± 3 | 27 ± 3
C=COC.CSC(C)=N | COCC/N=C(\C)SC | 376 ± 3 | -62 ± 3